Computed reactions, easiest found (gas phase, no zero-point energy; machine-learned potential, ±0.5 kcal/mol)

product, barrier, reaction energy (kcal/mol)

N[C@@H](S)C[C@H](O)F
[NH3+][C@@H]([S-])C[C@H](O)F	29.6	17.5  ([1,3] hydrogen shift)